Computed reactions and their energies (gas phase, electronic energies; relative to the pair in contact; products in contact; ±1.8 kJ/mol)

Start: C#C[CH-]C#N.F

| product | reaction energy (kJ/mol) |
|---|---|
| C=C(F)[CH-]C#N | -42 |
| [CH-]=C(F)CC#N | 91 |
| C#CCF.[C-]#N | 116 |